Loss of water, calculated reaction energy (electronic energies, gas phase; products apart; closed-shell steps only)

reaction energy in kcal/mol
N[C@@H]1CN[C@@](N)(O)C1>>N=C1CC(N)CN1.O  5.4 ± 0.6
CCN(N)[C@@H](O)[C@@H](C)N>>CC[N+](=N)[CH-]C(C)N.O  26.8 ± 0.6
C/C(=C/CN)N(C)O>>C/N=C(C)/C=C\N.O  -36.9 ± 0.6
CCC(O)(CNC)NC>>CC/C(CNC)=N/C.O  14.2 ± 0.6
CCC(CCS)C(=N)O>>CCC(C#N)CCS.O  7.3 ± 0.6
C[C@@H]1CN(O)C[C@H](SS)O1>>C[C@@H]1C=NC[C@H](SS)O1.O  -21.3 ± 0.7
CN[C@@]1(O)C[C@H]1Br>>C/N=C1\CC1Br.O  23.2 ± 0.5
C=C1CC(C)(O)CN1>>C=C1CC(C)=CN1.O  12.8 ± 0.6
C[C@@H]1C[C@](O)(CO)C=N1>>CC1C/C(=C\O)C=N1.O  6.7 ± 0.6
CCOCC(C)(O)SC>>C=C(COCC)SC.O  16.6 ± 0.6
OCCOC1C/C(=N\O)N1>>C=COC1C/C(=N\O)N1.O  9.2 ± 0.7
COCC(C)OCCO>>C=COC(C)COC.O  9.7 ± 0.4
CC(C)[C@@H]1O[C@@]1(C)O>>C=C1OC1C(C)C.O  28.0 ± 0.3
CC(O)/C=N/CO>>CC=C=NCO.O  23.7 ± 0.5
CC(O)/C=N/CO>>C/C=C\N=C\O.O  1.9 ± 0.5